[1,2] hydrogen shift: 10 computed examples (gas phase, no zero-point energy; closed-shell steps only; machine-learned potential, ±0.7 kcal/mol)

reaction energy, barrier in kcal/mol
C/C=C1\CN=C[C@@H](C)[C@H]1C | C/C=C1\[CH-][NH+]=C[C@@H](C)[C@H]1C | +21.4 | 64.7
C=C(C)/C=C(\[O-])SC | C=C(C)/C=C(\[O-])[SH+][CH2-] | +52.1 | 82.2
COc1ccnc(C(=O)O)n1 | COC1=N/C(=C(/[O-])O)[NH+]=C=C1 | +40.5 | 89.0
ClCc1ncccn1 | ClCc1ncc[c-][nH+]1 | +42.0 | 89.0
CC(=O)c1ccnc(C(C)=O)n1 | CC(=O)C1=N/C(=C(\C)[O-])[NH+]=C=C1 | +39.2 | 89.1
CCC(CN)NCF | CC[C-](CN)[NH2+]CF | +60.0 | 91.6
COC(=O)c1ccncn1 | CO/C([O-])=C1\C=CN=C=[NH+]1 | +47.2 | 93.4
OB(O)c1ccncn1 | O[B-](O)=C1C=CN=C=[NH+]1 | +51.2 | 94.1
CC(C)c1nccc([SiH3])n1 | CC(C)C1=N[C]CC([SiH3])=N1 | +68.5 | 97.2
C[Si](C)(C)c1ccncn1 | C[Si](C)(C)C1=NC=N[C]C1 | +70.6 | 98.2